Calculated relative energies of isomers, kJ/mol (electronic energies, gas phase; best shapes found; machine-learned potential, ±3 kJ/mol)

C[C@@H]1CSC[C@](C)(O)C1=O < CC1(O)CSCCCC1=O < C=C1[C@@H](O)CSC[C@]1(C)O < C[C@]1(O)CSC[C@H]2C[C@]21O < CSC[C@H]1C[C@@]1(O)C(C)=O
0, 25, 72, 107, 126

---

C=C(Br)/C(F)=C\C < C=C=C(F)C(C)Br < C=C=C(F)CCBr
0, 55, 58

---

BCOC(Cl)CC < C=[O+][BH2-]C(C)CCl < CC(CCl)[O+]1[BH2-]C1 < BCOC(C)CCl
0, 2, 11, 20

---

NC[C@]1(Cl)C[C@H](N)OCO1 < NC[C@@H]1OCO[C@@H](N)[C@@H]1Cl < NC/C(Cl)=C/C(N)OCO
0, 43, 100